Calculated reactions (electronic energies, gas phase; relative to separate molecules; closed-shell steps only; from a machine-learned potential, ±0.7 kcal/mol)

reactant: C=[C:1]1C[C@@H]2C[C@@H:2]([F:3])[Si@H:4]1C2
product: C=[C:1]1C[C@@H]2C[C@H:2]1[Si@@H:4]([F:3])C2
bonds: broken C1–Si4, C2–F3; formed C1–C2, F3–Si4
barrier: 40.1 kcal/mol

reactant: F[C@H]1[Si@H]2C[C@H:3]([CH2:2]C2=[CH2:1])[CH2:4]1
product: F[C@H]1[Si@H](C([CH3:1])=[CH2:2])C[CH:3]=[CH:4]1
bonds: broken C2–C3, C4–H5; formed C1–H5
barrier: 71.6 kcal/mol

* * *

reactant: O[C:2](COS[OH:3])=[O:1]
product: O[C:2]1([OH:1])COS[O:3]1
bonds: broken O3–H4; formed O1–H4, C2–O3
barrier: 39.3 kcal/mol

reactant: O=[C:1](COS[OH:3])[OH:2]
product: O=[C:1]1COS[O:3]1.[OH2:2]
bonds: broken C1–O2, O3–H4; formed C1–O3, O2–H4
barrier: 48.2 kcal/mol

reactant: OSO[CH2:2]C(O)=[O:1]
product: OSO[CH:2]=C(O)[OH:1]
bonds: broken C2–H3; formed O1–H3
barrier: 75.6 kcal/mol

* * *

reactant: NC(S)C[O:3][CH3:2].OCC(CO)=[CH2:1]
product: NC(S)C[OH:3].OCC(CO)=[CH:1][CH3:2]
bonds: broken C1–H4, C2–O3; formed C1–C2, H4–O3
barrier: 106.1 kcal/mol

* * *

reactant: CC1([CH:4]=[CH2:3])C=C1.SCC(=[CH2:1])[CH2:2]S
product: CC1([CH2:4][CH2:3][CH2:1]/C(CS)=[CH:2]/S)C=C1
bonds: broken C2–H5; formed C1–C3, H5–C4
barrier: 36.4 kcal/mol

reactant: CC1([CH:4]=[CH2:3])C=C1.SCC(=[CH2:1])[CH2:2]S
product: CC1([CH:4]([CH2:1]/C(CS)=[CH:2]/S)[CH3:3])C=C1
bonds: broken C2–H5; formed C1–C4, H5–C3
barrier: 38.9 kcal/mol

reactant: C=C(CS)C[SH:1].CC1([CH:3]=[CH2:2])C=C1
product: C=C(CS)C[S:1][CH:3](C1(C)C=C1)[CH3:2]
bonds: broken S1–H4; formed S1–C3, H4–C2
barrier: 44.7 kcal/mol